Isomers by computed energy, eV (gas phase, no zero-point energy; best shapes found)

| isomer | energy |
|---|---|
| O=CCN=C=S | 0.00 |
| O=C=NCC=S | 0.02 ± 0.09 |
| C1N=C2OC1S2 | 4.46 ± 0.09 |

---

| isomer | energy |
|---|---|
| C[C@H]1C(=N)CC[C@H]1C1(N)CC1 | 0.00 |
| C=C(N)C(C)C(=C)C(=N)CC | 0.17 ± 0.03 |
| C=C(N)C(C)C(=C)C1(N)CC1 | 0.77 ± 0.03 |